Isomers by computed energy, kJ/mol (electronic energies, gas phase; best shapes found; machine-learned potential, ±3 kJ/mol)

COCC1=CCCCN1  0
COC[C@H]1N=CC[C@@H]1C  0
COC/C=C/CCC=N  79
C=CNC(C=C)COC  110

C=C1N=CC=CC1C#N  0
C=C1C(C#N)=CC2CN12  63
N#CC1=C2CN2CC=C1  138
N#CC12C=CCN=C1C2  140
C[C-]1C(C#N)=CC2C=[N+]12  294

C[C@H]1CNC[C@@](C)(O)O1  0
CC(=O)CNCC(C)O  19
C/C=C/NCC(C)(O)O  20
C=CCNCC(C)(O)O  45

C=N[SiH](N)CC(C)(C)Cl  0
CN1N[SiH]1CC(C)(C)Cl  215
CN1[NH2+][Si-]1CC(C)(C)Cl  263

CC(C)(C#N)CC(=O)O  0
CC1(C)C(=N)OCC1=O  72
CC(C)(C#N)C(=O)CO  89

CC(=O)NC(Cl)C=N  0
CC(=O)/N=C\CNCl  162
CC1=NC(Cl)CNO1  173
C=C1NC(Cl)CNO1  224

C[C@H]1CN=C[C@H]1F  0
C=CCC(F)C=N  63
C=CC/N=C/CF  95
C=CCN/C=C/F  115

O=C[C@]12OB[C@H]1[C@@H](F)O2  0
FC1OC2=CO[BH-]3C1[O+]32  123
O=CC12OC(F)C3[BH-]1[O+]32  125
O=CC1=[O+]C(C(=O)F)[BH2-]1  147

CC(=O)/C=C/CC(F)C=N  0
CC(=O)/C=C\CC(F)C=N  5
C=C[C@H]1N=C[C@H](F)[C@@]1(C)O  7
C=CC(N/C=C\F)C(C)=O  55
C=C/C=C(/C)OC(F)C=N  68
CC(=O)[C@H]1[C@@H](C)N1/C=C\F  88

C[C@H]1[C@@H](S)N=C[C@H]1c1ccco1  0
S[C@H]1CC[C@H](c2ccco2)C=N1  1
C=C[C@H]1NC[C@@H](c2ccco2)S1  28
C/C=C(\S)N/C=C/c1ccco1  55
C=CC(S)N/C=C/c1ccco1  81
C=CC(S)/N=C/Cc1ccco1  88
C=CC([S-])/[NH+]=C/Cc1ccco1  174
C=CC([S-])/[NH+]=C\Cc1ccco1  185
C=CC([S-])[NH2+]/C=C/c1ccco1  194